Isomers, calculated energies in kcal/mol (gas phase, electronic energies; best shapes found; machine-learned potential)

| isomer | energy |
|---|---|
| CC(=O)/C(F)=C(/C)C(C)(C)C | 0.0 |
| C=C(OC)/C(F)=C(\C)C(C)C | 18.0 ± 0.8 |
| CO/C(C)=C(/F)C(C)=C(C)C | 19.2 ± 0.8 |

| isomer | energy |
|---|---|
| COS(=O)(=O)OCS(C)(=O)=O | 0.0 |
| COS(=O)(=O)OC=S(C)(=O)O | 46.5 ± 0.8 |
| C=S(=O)(O)COS(=O)(=O)OC | 47.8 ± 0.8 |

| isomer | energy |
|---|---|
| C[C@H]1CC[C@](O)(Br)[C@]1(C)O | 0.0 |
| CC1(C)[C@H](O)CC[C@]1(O)Br | 3.1 ± 0.7 |
| CCC(O)C(C)(C)C(=O)Br | 4.4 ± 0.7 |
| CCC(O)(Br)C(C)(C)C=O | 10.0 ± 0.7 |

| isomer | energy |
|---|---|
| C=C[SiH2]SN | 0.0 |
| NCC([SiH3])=S | 12.9 ± 0.4 |
| C=C([SiH3])SN | 15.7 ± 0.4 |
| CC(=[SiH2])SN | 33.5 ± 0.4 |